Retro-[2+2] cycloaddition: 6 computed examples (gas phase, electronic energies; products apart; closed-shell steps only)

(reaction energy, barrier; kcal/mol)
C=C1[C@@H](O)O[C@@]1(F)[C@H](O)F → C=C=C(F)C(O)F.O=CO: +16 ± 1, 72 ± 1
COC#C[C@@H]1N[C@@H]2CCN12 → C=C.COC#CC1N=CN1: +8 ± 1, 62 ± 1
CC1=NOC1=O → CC#N.O=C=O: -69 ± 1, 21 ± 1
C[C@@H](N)N1OC[C@H]1C=O → C=O.CC(N)/N=C/C=O: -25 ± 1, 37 ± 2
C=C1COCN(C)[C@@H]2SC[C@H]12 → C=C1C=CN(C)COC1.C=S: +26 ± 1, 39 ± 1
CC1C(=O)CN1C → C=NC.CC=C=O: +20 ± 1, 52 ± 1